Computed reactions and their energies (gas phase, electronic energies; relative to separate molecules; machine-learned potential, ±4 kJ/mol)

reaction, reaction energy (kJ/mol)
C=C1CC(=O)S1.ClP[C@@]12C[C@@H]1C2>>O=C1C[C@H](CP(Cl)[C@@]23C[C@@H]2C3)S1,-139
C=C1CC(=O)S1.ClP[C@@]12C[C@@H]1C2>>C=C(CC=O)SP(Cl)[C@@]12C[C@@H]1C2,-100